Isomers by computed energy, kcal/mol (electronic energies, gas phase; best shapes found; from a machine-learned potential)

CS(=O)(=O)C1=NNCC1 < CS(=O)([O-])=C1CCN=[NH+]1 < C=[NH+][N-]C(=C)S(C)(=O)=O < C=S(=O)(O)C1=NNCC1 < CS(=O)([O-])=C1CC=[NH+]N1
0.0, 19.3 ± 0.6, 33.2 ± 0.6, 45.8 ± 0.6, 52.3 ± 0.6

C=NC(=N)C(C)=C(F)F < C/N=C1\N=C(C)C1(F)F < C=C1N/C(=N\C)C1(F)F < C=N[C@]12N[C@@]1(C)C2(F)F < C=N[C-]1[NH+]=C(C)C1(F)F
0.0, 2.5 ± 0.6, 5.3 ± 0.6, 38.0 ± 0.6, 46.7 ± 2.1

C=CC/C(C#N)=N/O < C=CC/C(C#N)=[NH+]/[O-] < C[C@H]1C[C@]1(C#N)N=O < C[C@H]1C[C@@]1(C#N)N=O < C=CCC(=C=N)N=O < C=CCN=C=C=NO
0.0, 10.9 ± 0.6, 16.1 ± 0.6, 17.6 ± 0.6, 33.9 ± 0.6, 51.3 ± 0.6

C1=C2CCCCC(C2)NC1 < C=CC1=CCCCC(N)C1 < C=C/C(C)=C/CCCC=N < C=CC(=C)CCCCC=N
0.0, 2.9 ± 0.7, 15.4 ± 0.7, 17.5 ± 0.7

CC1(C(=O)O)CC(=O)S1 < CC1=CC(O)(S)OC1=O < C/C(=C/C(O)=S)C(=O)O < CC1=CC(=S)OC1(O)O < C=C(/C=C(\O)S)C(=O)O < CC(=C=O)/C=C(/O)SO
0.0, 9.9 ± 0.6, 10.0 ± 0.6, 14.1 ± 0.6, 18.5 ± 0.6, 56.8 ± 0.6

CCC1CCCC(S)(S)C1 < CCC1(C)CCC(S)(S)C1 < CCC(C)(C)CCC(=S)S < CCC(C)(CC)CC(=S)S
0.0, 5.0 ± 0.7, 11.4 ± 0.7, 12.2 ± 0.7

C=CC/C(=N/O)c1ccc(N)cc1 < C[C@H]1C[C@@]1(N=O)c1ccc(N)cc1 < C=CC/C(=N/O)C1=CCC(=N)C=C1 < C=CCC1C=C(N)C=CC1=C=NO < C=C1C/C(=N/O)C2=CC1C(N)=CC2 < C=CC[C@]1(N=O)C2=CC=C(N)C[C@H]21
0.0, 16.4 ± 0.9, 27.7 ± 0.9, 47.0 ± 0.9, 60.3 ± 0.9, 75.4 ± 0.9

C/C(COC(=O)Cl)=N/O < O/N=C1\COC(O)(Cl)C1 < C/C(COC(=O)Cl)=[NH+]/[O-] < C=C(COC(=O)Cl)NO < C=C(C)N(O)OC(=O)Cl < C=C1COC(Cl)ON1O
0.0, 3.8 ± 0.6, 11.1 ± 0.6, 13.8 ± 0.6, 39.8 ± 0.6, 57.7 ± 0.7

C/C(C=N)=C\C=C=S < C/C(C=C=C=S)=C/N < CC1(C=N)C=CC1=S < CC1=CNC1C=C=S < C[C@]12C=N[C@H]1[C@H]2C=S
0.0, 4.4 ± 0.6, 6.7 ± 0.6, 23.7 ± 0.6, 34.5 ± 0.6

C1CC2=C(COC2)S1 < C/C=C1/COC=C1S ≈ C=C(S)/C(C=O)=C\C < C/C=C1/COCC1=S < C=CC1=C(S)COC1
0.0, 8.5 ± 0.6, 8.5 ± 0.6, 8.8 ± 0.6, 10.0 ± 0.6